Loss of formic acid, calculated (electronic energies, gas phase; products apart; ±0.03 eV)

reaction energy, barrier in eV
B/C(N)=C(/C)OC(O)O | B/C(N)=C(/C)O.O=CO | -0.27 | 1.40
CCCC(OC)OC=O | CC/C=C/OC.O=CO | +0.81 | 1.87
CCCC(OC)OC=O | CC/C=C\OC.O=CO | +0.88 | 1.81
NC(=C=CC(O)O)CO | C#CC(N)CO.O=CO | +0.18 | 1.94
B/C(N)=C(/C)OC(O)O | BC(N)C(C)=O.O=CO | -0.12 | 0.85